Computed reactions, easiest found (electronic energies, gas phase; products apart; from a machine-learned potential, ±0.6 kcal/mol)

# C=CSC(N)(O)C(=C)C
→ C=C(C)C(N)=O.CC=S: reaction energy -8 kcal/mol, activation energy 20 kcal/mol
→ C=C(C)C(=N)O.CC=S: reaction energy 3 kcal/mol, activation energy 27 kcal/mol
→ C=C(C)C(=N)O.C=CS: reaction energy 5 kcal/mol, activation energy 28 kcal/mol